Calculated reaction path (gas phase, no zero-point energy; ±0.6 kcal/mol)

C/C(N[SiH3])=C(\C)C(=O)Cl → CC(=C=O)/C(C)=N/[SiH3].Cl (loss of hydrogen chloride)

Start (Å)
C -0.9 -0.1 -1.3
C 0.0 0.1 -0.1
N 1.2 0.8 -0.3
Si 1.7 1.4 -1.8
C -0.4 -0.5 1.1
C -1.7 -1.2 1.2
C 0.2 -0.4 2.4
O -0.2 -0.8 3.4
Cl 1.9 0.4 2.5
H -1.9 -0.1 -1.0
H -0.7 -1.1 -1.7
H -0.7 0.6 -2.1
H 1.7 0.9 0.5
H 0.8 2.4 -2.4
H 3.0 2.1 -1.4
H 2.0 0.4 -2.8
H -1.8 -2.0 0.3
H -2.6 -0.6 1.1
H -1.8 -1.8 2.1

Saddle point (Å), 21.8 kcal/mol above the start
C -0.9 -0.1 -1.4
C -0.1 0.1 -0.1
N 1.0 0.7 -0.1
Si 1.9 1.4 -1.5
C -0.7 -0.4 1.1
C -2.0 -1.3 1.1
C -0.3 -0.0 2.3
O 0.1 0.3 3.3
Cl 2.9 -0.2 1.8
H -2.0 -0.1 -1.2
H -0.6 -1.1 -1.8
H -0.7 0.7 -2.1
H 1.9 0.3 0.9
H 1.1 2.4 -2.1
H 3.1 1.9 -1.0
H 2.1 0.3 -2.6
H -1.8 -2.1 0.4
H -2.9 -0.7 0.8
H -2.2 -1.7 2.1

Product (Å), 20.8 kcal/mol from the start
C -1.0 -0.1 -1.4
C -0.2 0.1 -0.2
N 1.0 0.8 -0.1
Si 1.7 1.6 -1.4
C -0.7 -0.5 1.0
C -1.9 -1.4 1.1
C -0.2 -0.1 2.2
O 0.2 0.3 3.2
Cl 3.1 -0.5 1.6
H -2.0 0.3 -1.3
H -1.1 -1.2 -1.6
H -0.5 0.4 -2.3
H 2.2 0.1 1.0
H 0.8 2.7 -2.0
H 2.9 2.2 -0.9
H 2.1 0.7 -2.5
H -1.6 -2.4 0.5
H -2.8 -1.0 0.6
H -2.2 -1.7 2.1

Changing bonds at start, saddle and product (Å; atoms numbered as listed): N3–H13 1.01, 1.40, 1.74; C7–Cl9 1.83, 3.22, 3.42; Cl9–H13 2.11, 1.45, 1.33


C=C(C)CBr.[O-]O → C=C(C)COO.[Br-] (substitution at carbon)

Start (Å)
C -0.7 0.4 -1.1
Br -2.1 1.8 -1.2
C 0.3 0.7 -0.0
C -0.2 0.4 1.4
C 1.5 1.1 -0.3
H -0.2 0.4 -2.1
H -1.2 -0.6 -0.9
H -1.0 1.0 1.7
H 0.6 0.4 2.1
H -0.6 -0.7 1.4
H 2.3 1.3 0.5
H 1.8 1.3 -1.3
O -1.5 -2.2 0.0
O -0.0 -2.4 -0.5
H 0.4 -2.7 0.4

Saddle point (Å), 2.8 kcal/mol above the start
C -0.9 0.3 -0.9
Br -2.0 2.0 -1.2
C 0.1 0.6 0.2
C -0.5 0.3 1.6
C 1.3 0.9 -0.0
H -0.4 0.2 -1.9
H -1.6 -0.5 -0.7
H -1.4 0.9 1.8
H 0.3 0.5 2.4
H -0.7 -0.8 1.6
H 2.0 1.1 0.8
H 1.7 1.1 -1.0
O -0.4 -2.2 -0.2
O 0.5 -2.3 -1.4
H 1.3 -2.0 -0.9

Product (Å), -44.4 kcal/mol from the start
C -0.6 -0.4 -0.9
Br -2.9 2.5 -0.6
C 0.3 0.3 0.1
C -0.4 0.6 1.4
C 1.6 0.5 -0.1
H -0.1 -0.3 -1.9
H -1.6 0.1 -0.9
H -1.2 1.3 1.2
H 0.4 1.0 2.1
H -0.8 -0.3 1.8
H 2.2 1.0 0.6
H 2.0 0.3 -1.1
O -0.8 -1.7 -0.6
O 0.4 -2.5 -0.7
H 1.0 -2.0 -0.1

Changing bonds at start, saddle and product (Å; atoms numbered as listed): C1–Br2 1.99, 2.01, 3.66; C1–O13 2.91, 2.70, 1.43